Isomers by computed energy, kcal/mol (gas phase, electronic energies; best shapes found; machine-learned potential, ±0.6 kcal/mol)

isomer,energy
OPOC1CC(F)=N1,0.0
ONC1CC(F)=PO1,41.5
ON1[C@H]2C[C@]1(F)PO2,53.2
[O-][NH+]1C2CC1(F)PO2,76.8

isomer,energy
C[Si](C)(C)COP(=O)(O)OP(=O)(O)O,0.0
C[Si](C)(C)CO[P+](O)(O)OP(=O)([O-])O,9.1
C[Si](C)(C)COP(=O)([O-])O[P+](O)(O)O,11.1